Loss of carbon monoxide, calculated reaction energy and barrier (electronic energies, gas phase; products apart; closed-shell steps only; from a machine-learned potential)

reaction energy, barrier in kJ/mol
CP(=[NH2+])=C([O-])F → CP(N)F.[C-]#[O+]: -59 ± 2, 154 ± 2
C/C=N/CSC=O → C/C=N/CS.[C-]#[O+]: 30 ± 2, 245 ± 2
C[C@@H]1C(=O)[C@@H]2SN12 → C/C=N/C=S.[C-]#[O+]: -71 ± 2, 200 ± 9
C[C@@H](O)[C@H](CN)OC=O → C[C@@H](O)[C@@H](O)CN.[C-]#[O+]: 32 ± 3, 299 ± 3
C/C=C(\C)C(=O)Br → C/C=C(\C)Br.[C-]#[O+]: 54 ± 2, 272 ± 2